Easiest reactions found, calculated (gas phase, electronic energies; reactants and products apart; closed-shell steps only; from a machine-learned potential)

**CN=[N+]=[N-].O=COO**
→ CN1N=NC(OO)O1: activation energy 41 ± 1 kcal/mol; ΔE = 25 ± 1 kcal/mol  ([3+2] cycloaddition)
→ C=N/N=N\OC=O.O: activation energy 55 ± 2 kcal/mol; ΔE = -22 ± 1 kcal/mol